Easiest reactions found, calculated (electronic energies, gas phase; relative to the pair in contact; products in contact; machine-learned potential)

C=[O+]C.FC(F)(F)c1ccc([SiH2]Cl)cc1

| product | barrier (kcal/mol) | reaction energy (kcal/mol) |
|---|---|---|
| COCF.F[C+](F)c1ccc([SiH2]Cl)cc1 | 13.1 ± 1.1 | 3.3 ± 1.1 |


CC#[O+].[SiH3]Cl

| product | barrier (kcal/mol) | reaction energy (kcal/mol) |
|---|---|---|
| C/C=[O+]/[SiH2]Cl | 18.1 ± 0.3 | -36.7 ± 0.3 |
| C/C(Cl)=[O+]/[SiH3] | 22.8 ± 0.4 | -4.5 ± 0.3 |
| C=C=[OH+].[SiH3]Cl | 46.7 ± 0.4 | 33.1 ± 0.4 |
| C.[O+]#C[SiH2]Cl | 75.1 ± 0.3 | -4.5 ± 0.3 |


C[C+](C)C.Cl[SiH2]c1ccccc1

| product | barrier (kcal/mol) | reaction energy (kcal/mol) |
|---|---|---|
| CC(C)(C)C1([SiH2]Cl)C=C[CH+]C=C1 | 3.2 ± 0.9 | -16.3 ± 0.8 |


C[O-].Cl[SiH2]C1CC1

| product | barrier (kcal/mol) | reaction energy (kcal/mol) |
|---|---|---|
| CO.Cl[SiH2][C-]1CC1 | 2.5 ± 0.5 | 0.7 ± 0.5 |
| CO.[CH2-]/C=C\[SiH2]Cl | 34.6 ± 0.6 | -21.9 ± 0.5 |
| C=O.CC[CH-][SiH2]Cl | 53.2 ± 0.6 | -13.8 ± 0.5 |